Loss of methane: 6 computed examples (gas phase, no zero-point energy; products apart; closed-shell steps only; from a machine-learned potential)

(barrier, reaction energy; eV)
CC[C@@]1(C)N=CC[C@]1(C)C#N | C.CCC1=NC=CC1(C)C#N | 3.34 ± 0.03 | 0.85 ± 0.03
CCCC(C)C(F)=C(C)C | C.C=C(C)/C(F)=C/CCC | 3.52 ± 0.09 | 0.79 ± 0.03
CC1(O)CCOB1O | C.O=C1CCOB1O | 3.90 ± 0.03 | 0.57 ± 0.02
C[C@@H]1NC[C@@H](Br)CO1 | BrC1CN=COC1.C | 4.28 ± 0.02 | 0.57 ± 0.02
C=C(C)[C@@]1(C)C[C@@H](N)OCO1 | C.C#C[C@@]1(C)C[C@@H](N)OCO1 | 5.07 ± 0.03 | 1.56 ± 0.03
C=C(C)C(F)CCC | C.C#CC(F)CCC | 5.15 ± 0.02 | 1.62 ± 0.02